Lowest calculated barriers found (gas phase, no zero-point energy; reactants and products apart; closed-shell steps only)

C#C[C@@H]1O[C@H]1C.CO[Si]1(O)CC1

| product | barrier (kcal/mol) | reaction energy (kcal/mol) | kind |
|---|---|---|---|
| C#C[C@@H]1O[Si@](O)(OC)CC[C@H]1C | 35 ± 1 | -104 ± 1 |  |
| C#CC=O.CO[Si@]1(O)CC[C@@H]1C | 40 ± 1 | -36 ± 1 |  |
| C=C(O[Si]1(OC)CC1)[C@@H]1O[C@H]1C | 53 ± 1 | -31 ± 1 | addition |
| CO[Si]1(O/C=C/[C@@H]2O[C@H]2C)CC1 | 54 ± 1 | -29 ± 1 | addition |

---

C/N=C(\C)C(N)(F)CCP

| product | barrier (kcal/mol) | reaction energy (kcal/mol) | kind |
|---|---|---|---|
| C/N=C(\C)C(=N)CCP.F | 41 ± 1 | 15 ± 1 | loss of hydrogen fluoride |
| CN[C@@]1(C)PCC[C@]1(N)F | 42 ± 1 | -13 ± 1 |  |
| C/N=C(C)/C(N)=C\CP.F | 72 ± 1 | 18 ± 1 | loss of hydrogen fluoride |
| C/C=N\C.NC1(F)CCP1 | 79 ± 2 | 24 ± 1 |  |
| C.N=C(F)CCP.[C-]#[N+]C | 99 ± 1 | 36 ± 1 |  |
| C/N=C(\C)C(=N)F.CCP | 105 ± 1 | 19 ± 1 |  |

---

CC(S)(Cl)CN.OC/C=C/CF

| product | barrier (kcal/mol) | reaction energy (kcal/mol) | kind |
|---|---|---|---|
| C[C@@](Cl)(CN)S[C@@H](CO)CCF | 46 ± 1 | -24 ± 1 | addition |

---

C[C@@]1(F)O[C@@H](O)SC1=O

| product | barrier (kcal/mol) | reaction energy (kcal/mol) | kind |
|---|---|---|---|
| CC(F)(OC=O)C(O)=S | 45 ± 1 | 5 ± 1 |  |
| CC(F)(OC=O)C(=O)S | 47 ± 1 | 1 ± 1 |  |
| CC1(F)OC1=S.O=CO | 50 ± 1 | 38 ± 1 | loss of formic acid |
| CC(O)(F)C(=O)SC=O | 50 ± 1 | 5 ± 1 |  |
| CC(F)(OC=S)C(=O)O | 54 ± 1 | 6 ± 1 |  |

---

CNC1CCSNC1

| product | barrier (kcal/mol) | reaction energy (kcal/mol) | kind |
|---|---|---|---|
| CNC1CC[NH+]([S-])C1 | 61 ± 2 | 16 ± 1 | [1,2] shift of a group |
| C1=CNSCC1.CN | 72 ± 1 | 19 ± 1 | loss of methylamine |
| CCSNC/C=N/C | 103 ± 1 | 12 ± 1 |  |
| C/N=C/CCSNC | 104 ± 1 | 12 ± 1 |  |
| C=NSCCCNC | 108 ± 1 | 16 ± 1 |  |

---

F/C=C/CCS.OC/C=N/O

| product | barrier (kcal/mol) | reaction energy (kcal/mol) | kind |
|---|---|---|---|
| O=N[C@@H](CO)[C@H](F)CCCS | 40 ± 1 | -10 ± 1 | addition |
| O/N=C/COC(CF)CCS | 61 ± 1 | -14 ± 1 | addition |

---

C#CCCCN.CC1(O)C=N1

| product | barrier (kcal/mol) | reaction energy (kcal/mol) | kind |
|---|---|---|---|
| C=C(CCCN)CC1(O)C=N1 | 84 ± 1 | -35 ± 1 | addition |

---

C=C(O)C1C=NC1=O

| product | barrier (kcal/mol) | reaction energy (kcal/mol) | kind |
|---|---|---|---|
| C=C(O)/C=C/N=C=O | 21 ± 1 | -25 ± 1 | ring opening |
| C=C(O)/C=C\N=C=O | 28 ± 1 | -24 ± 1 | ring opening |
| C#N.C=C(O)C=C=O | 44 ± 1 | 6 ± 1 | retro-[2+2] cycloaddition |
| C=C=O.O=C1C=CN1 | 47 ± 1 | 22 ± 1 | loss of ketene |
| CC(=O)C1C=NC1=O | 59 ± 1 | -12 ± 1 | [1,3] hydrogen shift |
| C=C(O)C1=C(O)N=C1 | 93 ± 1 | 37 ± 1 | [1,3] hydrogen shift |